Lowest calculated barriers found (gas phase, no zero-point energy; products apart)

reaction, barrier, reaction energy (kJ/mol)
CCO/C(O)=C(/C)CCl>>C=C(C)C(O)(Cl)OCC  102 ± 3  -4 ± 3
CCO/C(O)=C(/C)CCl>>C=C.CC(CCl)C(=O)O  168 ± 3  -30 ± 3
CCO/C(O)=C(/C)CCl>>CC(=C=O)CCl.CCO  176 ± 3  69 ± 3
CCO/C(O)=C(/C)CCl>>CCC(C)(CCl)C(=O)O  275 ± 9  -145 ± 3